Isomers by computed energy, kJ/mol (gas phase, electronic energies; best shapes found; ±2 kJ/mol)

isomer,energy
CPCCNC(C)=O,0
CP1CCNC1(C)O,36
CC(=O)P(C)CCN,57
CPCC/N=C(\C)O,60

isomer,energy
N#C/C=C/C=N/Cl,0
N#CC1C=CN1Cl,111
N#CC=C=CNCl,112

isomer,energy
N/C=C\C=C\C(=O)O,0
N=CC1CCC(=O)O1,0
N=C/C=C/CC(=O)O,21
N=C[C@H]1C=C[C@@H](O)O1,106

isomer,energy
C=C/C=N\C(F)(F)F,0
FC/C=C\N=C(F)F,46
C=CC(F)N=C(F)F,47
FC(F)(F)N1C=CC1,66